Isomers, calculated energies in eV (gas phase, no zero-point energy; best shapes found)

C/C(N)=N\C(CO)C[SiH3] < C[C@@H](N)N1[C@@H]([SiH3])[C@@H]1CO < CC(N)/[N+](=C/[SiH3])[CH-]CO < CC(N)/[N+](=C\C[O-])C[SiH3]
0.00, 1.20 ± 0.03, 2.03 ± 0.03, 2.45 ± 0.03

C=CNC#CC(=C)Cl < ClC1=C=C=NCCC1 < N=C1C2=C(Cl)CCC12 < N=CC1=C=C(Cl)CC1 < ClC1=C=C2NC2CC1
0.00, 0.15 ± 0.02, 0.42 ± 0.02, 0.64 ± 0.09, 1.39 ± 0.02